Lowest calculated barriers found (gas phase, no zero-point energy; reactants and products apart; closed-shell steps only)

Reactions of C=C[C@H]1O[C@]1(C)N

| product | reaction energy (kJ/mol) | barrier (kJ/mol) | kind |
|---|---|---|---|
| C=CC(O)C(C)=N | -50 ± 2 | 128 ± 2 |  |
| C=CC(O)C(=C)N | -26 ± 2 | 172 ± 2 |  |
| C=C(N)O/C=C\C | -17 ± 2 | 205 ± 2 |  |
| CC1(N)C=CCO1 | -81 ± 2 | 222 ± 9 | [1,3] shift of a group |
| C=CCOC(C)=N | -54 ± 2 | 223 ± 9 |  |
| C=C=CC(C)(N)O | 8 ± 2 | 307 ± 2 |  |

Reactions of CC(C)CCCC(C)(C)N

| product | reaction energy (kJ/mol) | barrier (kJ/mol) | kind |
|---|---|---|---|
| CC(C)=CCCC(C)C.N | 62 ± 3 | 320 ± 3 | loss of ammonia |
| CC(C)=N.CCCC(C)C | 63 ± 3 | 414 ± 3 |  |

Reactions of CC(=O)[C@]1(C)[C@H]2C[C@@H]1S2

| product | reaction energy (kJ/mol) | barrier (kJ/mol) | kind |
|---|---|---|---|
| CC1=C(C)C2C[CH-][S+]2O1 | 52 ± 3 | 144 ± 3 | [2,3] sigmatropic shift |
| CC(=O)/C(C)=C/CC=S | -108 ± 3 | 162 ± 9 |  |
| C=CC(C)(C=S)C(C)=O | -85 ± 3 | 174 ± 9 |  |

Reactions of C=C(C)C(O)=S.O=C=C1C=[NH+][N-]1

| product | reaction energy (kJ/mol) | barrier (kJ/mol) | kind |
|---|---|---|---|
| CC(C)(C(O)=S)N1N=CC1=C=O | -173 ± 4 | 125 ± 4 | addition |
| C[C@H](C[C@]12C=NN1C2=O)C(O)=S | -130 ± 4 | 201 ± 4 |  |